Isomers by computed energy, kcal/mol (gas phase, electronic energies; best shapes found; ±0.7 kcal/mol)

isomer,energy
N#CC1=CCCC1[N+](=O)[O-],0.0
N#CC1=CCCC1ON=O,0.8
N#CC1=CCC/C1=[N+](\[O-])O,9.2
O=NC1CCC=C1C#[N+][O-],45.7

---

isomer,energy
O=C(O)CC1=CCCC1C(F)(F)F,0.0
O=C1C[C@H]2[C@@H](CC[C@@H]2C(F)(F)F)O1,5.2
O=C(O)[C@H]1[C@H]2CC[C@H](C(F)(F)F)[C@H]21,9.2
O[C@H]1CC2=C(C(F)(F)F)CC[C@@H]2O1,24.1
O[C@H]1C=C2[C@@H](CC[C@H]2C(F)(F)F)O1,25.8
OC1(O)CC2=C(C(F)(F)F)CCC21,42.1

---

isomer,energy
CC1(S)SSP(F)C12CC2,0.0
C/C=C/P(F)SSC(C)=S,1.6
C=CCP(F)SSC(C)=S,4.4
CC(=S)SP(F)SC1CC1,5.6
CC(=S)SSP(F)C1CC1,8.6
C=C(S)SSP(F)C1CC1,18.1

---

isomer,energy
Fc1ccc(C2OO2)cc1,0.0
[O-]/[O+]=C\c1ccc(F)cc1,20.4
FC1=CC2OOC=C2C=C1,21.7